Loss of hydrogen sulfide, calculated barrier and reaction energy (electronic energies, gas phase; products apart; closed-shell steps only)

barrier, reaction energy in kcal/mol
- C/C(O)=N/C(C)(C)S → CC(=O)N=C(C)C.S: 23.9 ± 0.6, 10.8 ± 0.6
- NC(O)(S)SC=S → NC(=O)SC=S.S: 31.7 ± 0.5, -8.9 ± 0.5
- NC(O)(S)SC=S → N=C(O)SC=S.S: 40.9 ± 0.5, 7.3 ± 0.5
- O=CC(S)(S)CCl → O=CC(=S)CCl.S: 43.4 ± 0.5, 18.8 ± 0.5
- CC(=S)C(S)C#CO → CC(=S)C=C=C=O.S: 46.3 ± 0.6, 1.0 ± 0.6
- CCC(O)(S)C(C)(C)C → C/C=C(\O)C(C)(C)C.S: 51.8 ± 0.7, 16.4 ± 0.6
- CCC[C@H](S)CS[C@H](C)Cl → CCC/C=C/SC(C)Cl.S: 68.7 ± 0.7, 19.4 ± 0.7
- CC(CS)/C(F)=C/N → C=C(C)/C(F)=C/N.S: 72.1 ± 0.6, 16.1 ± 0.6
- CCOCCCS → C=CCOCC.S: 77.2 ± 0.5, 22.8 ± 0.5
- F[C@H](CS)[C@H]1CN1 → C=C(F)C1CN1.S: 78.6 ± 2.1, 19.1 ± 0.5